Loss of isocyanic acid, calculated barrier and reaction energy (gas phase, electronic energies; products apart; closed-shell steps only; from a machine-learned potential, ±0.03 eV)

(barrier, reaction energy; eV)
- N#CC(O)(S)C(=N)O → N=C=C(O)S.N=C=O: 2.08, 1.12
- C#CC(C)(N=C=O)N=C(C)C → C#C/C(C)=N/C(=C)C.N=C=O: 2.10, 0.62
- N=C(O)BC#CCS → B=C=CCS.N=C=O: 2.37, 1.19
- C[C@H](O)C[C@@H](F)C(N)=O → CC(O)CCF.N=C=O: 4.00, 0.81
- CCC(C)(OC)C(N)=O → CCC(C)OC.N=C=O: 4.04, 0.83